Computed reactions and barriers (gas phase, electronic energies; products in contact; closed-shell steps only; ±0.5 kcal/mol)

reactant: C(/C=C\C=[OH+:1])#[N:2]
product: C(/C=C\C=[O:1])#[NH+:2]
bonds: broken O1–H3; formed N2–H3
barrier: 18 kcal/mol
reaction energy: -5 kcal/mol

reactant: [OH+]=[CH:1]/C=C\[C:2]#[N:3]
product: [OH+]=[C:1]1C=C[C:2]1=[NH:3]
bonds: broken C1–H4; formed C1–C2, N3–H4
barrier: 68 kcal/mol
reaction energy: +15 kcal/mol

reactant: [OH+]=C/C=[CH:1]\C#[N:2]
product: [OH+]=CC=[C:1]=C=[NH:2]
bonds: broken C1–H3; formed N2–H3
barrier: 102 kcal/mol
reaction energy: +28 kcal/mol

reactant: C(/C=[CH:1]\C[CH:3]=[CH2:4])=[OH+:2]
product: C1=C[OH+:2][C@H:3]2C[C@@H:1]1[CH2:4]2
bonds: formed C1–C4, O2–C3
barrier: 32 kcal/mol
reaction energy: +14 kcal/mol

reactant: C(/C=C\C[CH:2]=[CH2:3])=[OH+:1]
product: C1=CC[CH2:2][CH2:3][O+:1]=C1
bonds: broken O1–H4; formed O1–C3, C2–H4
barrier: 33 kcal/mol
reaction energy: -17 kcal/mol

reactant: [OH+]=C/[CH:1]=C\[CH2:2][CH:3]=[CH2:4]
product: [CH:3]#[CH:4].[OH+]=C[CH2:1]C=[CH2:2]
bonds: broken C2–C3, C4–H5; formed C1–H5
barrier: 65 kcal/mol
reaction energy: +43 kcal/mol

reactant: C[P:2](C)/C=C/C=[OH+:1]
product: C[PH:2](C)=C[CH+]C=[O:1]
bonds: broken O1–H3; formed P2–H3
barrier: 56 kcal/mol
reaction energy: -7 kcal/mol